Computed activation energies (electronic energies, gas phase; relative to separate molecules; closed-shell steps only)

{"reactant": "C#C/C(C(=C)C)=C(\\C)CO", "reactions_kj_mol": [{"product": "C#CC(=C(C)C)/C(C)=C\\O", "barrier": 163, "error": 2, "type": "[1,5] hydrogen shift"}, {"product": "C=C=C(C(=C)C)C(=C)CO", "barrier": 208, "error": 2, "type": "[1,5] hydrogen shift"}, {"product": "C#C[C@]1(C(=C)C)C[C@H]1CO", "barrier": 298, "error": 9}]}

* * *

{"reactant": "CSC(O)(C#CBr)CN", "reactions_kj_mol": [{"product": "C=S.NCC(O)=C=CBr", "barrier": 163, "error": 3}, {"product": "CS.NCC(=O)C#CBr", "barrier": 190, "error": 3, "type": "loss of methanethiol"}, {"product": "C=N.CSC(O)=C=CBr", "barrier": 203, "error": 3}, {"product": "CS/C(C#CBr)=C\\N.O", "barrier": 280, "error": 3, "type": "loss of water"}, {"product": "C#CBr.CSC(=O)CN", "barrier": 281, "error": 3}, {"product": "CSC1=C(O)CNC1Br", "barrier": 312, "error": 9}]}

* * *

{"reactant": "CC#C/C(=C\\CO)NC", "reactions_kj_mol": [{"product": "C=CC(=C=C(C)O)NC", "barrier": 233, "error": 3, "type": "[1,5] shift of a group"}, {"product": "C=N.CC=C=C=CCO", "barrier": 248, "error": 3}, {"product": "CC#C/C(CCO)=N\\C", "barrier": 260, "error": 3, "type": "[1,3] hydrogen shift"}, {"product": "C/C=C1/OCC=C1NC", "barrier": 263, "error": 3}, {"product": "CC=C=C(NC)C1CO1", "barrier": 285, "error": 9}, {"product": "CNC1=C=C(C)OCC1", "barrier": 289, "error": 3}, {"product": "CC=C=C(CC=O)NC", "barrier": 302, "error": 9}, {"product": "CC#C[C@]1(NC)C[C@@H]1O", "barrier": 316, "error": 9}, {"product": "C=[NH+][C-](C#CC)CCO", "barrier": 323, "error": 3, "type": "[1,4] hydrogen shift"}]}

* * *

{"reactant": "CC1CSS1.S=CCC1=CC1", "reactions_kj_mol": [{"product": "C[C@H]1CSSCCC2=C[C@H]2S1", "barrier": 227, "error": 3}]}